Computed reactions, easiest found (gas phase, electronic energies; products apart)

**C[C@@H](N)[C@@](C)(Br)[C@H](N)CF**

| product | reaction energy (kcal/mol) | barrier (kcal/mol) |
|---|---|---|
| Br.C=C([C@H](N)CF)[C@@H](C)N | 22.9 ± 0.7 | 42.9 ± 0.7 |
| CC=N.C[C@H](Br)[C@H](N)CF | 18.7 ± 0.7 | 102.0 ± 0.7 |
| C[C@@H](N)[C@@H](C)Br.N=CCF | 19.8 ± 0.7 | 106.2 ± 0.7 |

* * *

**CN(OCCl)C1CO1**

| product | reaction energy (kcal/mol) | barrier (kcal/mol) |
|---|---|---|
| C/N=C/OC.O=CCl | -44.6 ± 0.6 | 52.9 ± 0.6 |
| C=NC1CO1.OCCl | -17.1 ± 0.6 | 56.3 ± 0.6 |
| CC(=O)N(C)OCCl | -35.0 ± 0.6 | 64.9 ± 2.1 |

* * *

**CC1=C(O)CNC1O**

| product | reaction energy (kcal/mol) | barrier (kcal/mol) |
|---|---|---|
| C/C(C=O)=C(\O)CN | -0.5 ± 0.6 | 39.1 ± 0.6 |
| CC1=C(O)CN=C1.O | 6.6 ± 0.6 | 45.0 ± 0.6 |
| Cc1c[nH]cc1O.O | -2.0 ± 0.6 | 53.1 ± 0.6 |
| CC1=CNCC1(O)O | -1.2 ± 0.6 | 53.2 ± 0.6 |
| C/C=C(\O)CNC=O | -9.5 ± 0.6 | 76.7 ± 0.6 |
| C[C@@]12O[C@@H]1NC[C@H]2O | 15.1 ± 0.6 | 77.8 ± 0.6 |
| CNC(O)C(C)=C=O | 15.0 ± 0.6 | 88.4 ± 0.6 |

* * *

**C[C@]1(S)[C@@H]2CS[C@@H]21**

| product | reaction energy (kcal/mol) | barrier (kcal/mol) |
|---|---|---|
| C=CC(C)(S)C=S | -7.3 ± 0.5 | 39.9 ± 2.1 |
| CC(=S)C1CCS1 | -15.0 ± 0.5 | 56.2 ± 0.6 |
| CC(=S)C1CSC1 | -13.7 ± 0.5 | 56.4 ± 0.5 |
| C=C1[C@H]2SC[C@@H]12.S | 33.5 ± 0.5 | 81.1 ± 0.6 |